Calculated barriers (gas phase, electronic energies; relative to separate molecules; from a machine-learned potential, ±0.8 kcal/mol)

reactant: C=C(C)C1C=C1.N/C=C(\F)S
product: C=C(C)[C@@H]1C[C@H]1[C@](F)(S)C=N
barrier: 19.5 kcal/mol

reactant: C=C(C)C1C=C1.N/C=C(\F)S
product: CC(C[C@@H](N)[C@H](F)S)=C1C=C1
barrier: 47.9 kcal/mol

reactant: C=C(C)C1C=C1.N/C=C(\F)S
product: CC(C)(N/C=C(\F)S)C1C=C1
barrier: 54.0 kcal/mol